Isomers, calculated energies in kJ/mol (electronic energies, gas phase; best shapes found; machine-learned potential)

O=C=CC1C=C(F)CCC1 < O=C=C[C@@H]1C=CCC[C@H]1F < O=C=C1[C@@H]2[C@H]1CCC[C@H]2F < O=C[C@@]12[C@@H]3[C@H]1CCC[C@@]32F < OC#C[C@@H]1C=CCC[C@H]1F
0, 2 ± 3, 71 ± 3, 89 ± 3, 131 ± 3

C=C1C=CCC1 < C=C=C/C=C/C < C#C/C=C\CC < C=C=CC1CC1
0, 117 ± 1, 127 ± 1, 164 ± 1

C=C1CC(C)=CC1=S < C=C(C)/C=C1/SC1=C < C#CC(=S)C=C(C)C < CC1=CC2=C(CC1)S2
0, 163 ± 2, 170 ± 2, 201 ± 2

O=C[C@H]1CC[C@@H]1[N+](=O)[O-] < O=CC1CCC=[N+]([O-])O1 < O=CC1CC/C1=[N+](/[O-])O
0, 18 ± 3, 60 ± 3